Retro-[4+2] cycloaddition, calculated reaction energy and barrier (gas phase, electronic energies; products apart)

reaction energy, barrier in kcal/mol
COC1=C=CC(O)CO1 → C=O.COC#C/C=C\O: +15.3 ± 0.4, 42.1 ± 0.4
CN1C=NC(N)(F)C=C1F → C#N.C/N=C(F)/C=C(/N)F: +26.4 ± 0.7, 50.0 ± 0.8
CC1=C=C(O)COC1C → C/C=C(/C)C#CO.C=O: +17.7 ± 0.4, 41.7 ± 0.4
CC1(P)CCN=NC1=O → C=C(C)P.C=NN=C=O: +23.2 ± 0.7, 51.4 ± 0.7
CC1CCC(N)=CO1 → C=C(N)C=O.C=CC: +23.3 ± 0.6, 52.4 ± 0.6
[SiH3]N1COC2=C(C2)C1 → C=C1CC1=O.C=N[SiH3]: +8.5 ± 0.6, 24.9 ± 0.6